Calculated relative energies of isomers, kcal/mol (gas phase, no zero-point energy; best shapes found; machine-learned potential, ±0.6 kcal/mol)

O[C@]1(Br)CCC[C@H]1S  0.0
CCC/C(O)=C/SBr  11.6
CCCC(O)(Br)C=S  15.0